Lowest calculated barriers found (gas phase, no zero-point energy; reactants and products apart; closed-shell steps only; machine-learned potential)

{
  "reactant": "CCNC(=O)CN",
  "reactions_kj_mol": [
    {
      "product": "CCNC1(O)CN1",
      "barrier": 270,
      "reaction_energy": 160,
      "error": 2
    },
    {
      "product": "CCN/C(O)=C\\N",
      "barrier": 278,
      "reaction_energy": 109,
      "error": 2,
      "type": "[1,3] hydrogen shift"
    },
    {
      "product": "CC[NH2+]/C([O-])=C/N",
      "barrier": 318,
      "reaction_energy": 188,
      "error": 2,
      "type": "[1,3] hydrogen shift"
    },
    {
      "product": "CCN=C=O.CN",
      "barrier": 373,
      "reaction_energy": 89,
      "error": 2,
      "type": "loss of methylamine"
    }
  ]
}
{
  "reactant": "C=NCC(C)(N)C(=C)O",
  "reactions_kj_mol": [
    {
      "product": "CC1(N)CNCCC1=O",
      "barrier": 136,
      "reaction_energy": -97,
      "error": 3
    },
    {
      "product": "C=NCC(C)(N)C(C)=O",
      "barrier": 257,
      "reaction_energy": -39,
      "error": 3,
      "type": "[1,3] hydrogen shift"
    },
    {
      "product": "C=C(N)C(=C)O.C=NC",
      "barrier": 267,
      "reaction_energy": 104,
      "error": 3
    },
    {
      "product": "C=N/C=C(\\C)C(=C)O.N",
      "barrier": 288,
      "reaction_energy": 53,
      "error": 3,
      "type": "loss of ammonia"
    },
    {
      "product": "C=C=O.C=NCC(C)N",
      "barrier": 390,
      "reaction_energy": 87,
      "error": 3,
      "type": "loss of ketene"
    }
  ]
}
{
  "reactant": "O=C1OC[SiH2]1",
  "reactions_kj_mol": [
    {
      "product": "C1O[SiH2]1.[C-]#[O+]",
      "barrier": 131,
      "reaction_energy": 21,
      "error": 2,
      "type": "loss of carbon monoxide"
    },
    {
      "product": "C=O.O=C=[SiH2]",
      "barrier": 185,
      "reaction_energy": 160,
      "error": 2,
      "type": "retro-[2+2] cycloaddition"
    },
    {
      "product": "O=C=[SiH]CO",
      "barrier": 278,
      "reaction_energy": 84,
      "error": 2
    },
    {
      "product": "O=C[SiH2]C=O",
      "barrier": 295,
      "reaction_energy": 73,
      "error": 2
    }
  ]
}
{
  "reactant": "CS[C@H]1CN[C@H]1S",
  "reactions_kj_mol": [
    {
      "product": "CSC(C=S)CN",
      "barrier": 131,
      "reaction_energy": -38,
      "error": 2
    },
    {
      "product": "C=CSC.N=CS",
      "barrier": 244,
      "reaction_energy": 34,
      "error": 9,
      "type": "retro-[2+2] cycloaddition"
    },
    {
      "product": "CSCCNC=S",
      "barrier": 265,
      "reaction_energy": -91,
      "error": 2
    }
  ]
}
{
  "reactant": "BCC(C)CCl.C=C1C=C(Cl)O1",
  "reactions_kj_mol": [
    {
      "product": "C[C@H](CCl)CB[C@@]1(C)C=C(Cl)O1",
      "barrier": 19,
      "reaction_energy": -157,
      "error": 4,
      "type": "addition"
    },
    {
      "product": "C[C@H](CCl)CBCC1=C[C@@H](Cl)O1",
      "barrier": 152,
      "reaction_energy": -145,
      "error": 4,
      "type": "addition"
    }
  ]
}
{
  "reactant": "C=C=C(Cl)CO.CCN(S)CF",
  "reactions_kj_mol": [
    {
      "product": "C=CC(Cl)(CO)SN(CC)CF",
      "barrier": 103,
      "reaction_energy": -155,
      "error": 9,
      "type": "addition"
    }
  ]
}
{
  "reactant": "CCC(C)(Cl)C=C=N",
  "reactions_kj_mol": [
    {
      "product": "CC/C(C)=C\\C#N.Cl",
      "barrier": 124,
      "reaction_energy": -43,
      "error": 2,
      "type": "loss of hydrogen chloride"
    },
    {
      "product": "CCC(C)(Cl)CC#N",
      "barrier": 270,
      "reaction_energy": -114,
      "error": 2
    },
    {
      "product": "CC1(Cl)CCC(=N)C1",
      "barrier": 311,
      "reaction_energy": -110,
      "error": 3
    },
    {
      "product": "CC1(Cl)C=C(N)CC1",
      "barrier": 323,
      "reaction_energy": -108,
      "error": 2
    }
  ]
}
{
  "reactant": "CC1=C(NS)C1.N=c1ccss1",
  "reactions_kj_mol": [
    {
      "product": "CC1=C(NSC2(N)C=CSS2)C1",
      "barrier": 89,
      "reaction_energy": -49,
      "error": 4,
      "type": "addition"
    },
    {
      "product": "C=C1C[C@]1(NS)[C@]1(N)C=CSS1",
      "barrier": 146,
      "reaction_energy": -79,
      "error": 4,
      "type": "addition"
    }
  ]
}
{
  "reactant": "C/N=C/NN.CC1(C=O)CC1",
  "reactions_kj_mol": [
    {
      "product": "CN(/C=N\\N)C(O)C1(C)CC1",
      "barrier": 160,
      "reaction_energy": -34,
      "error": 3,
      "type": "addition"
    },
    {
      "product": "C=NC(NN)OCC1(C)CC1",
      "barrier": 169,
      "reaction_energy": 18,
      "error": 3,
      "type": "addition"
    }
  ]
}
{
  "reactant": "C=CC(=C=O)N=C=O",
  "reactions_kj_mol": [
    {
      "product": "O=C=NC1=CCC1=O",
      "barrier": 108,
      "reaction_energy": -32,
      "error": 2,
      "type": "ring closure (ring of 4)"
    },
    {
      "product": "C=C=C(C=O)N=C=O",
      "barrier": 260,
      "reaction_energy": 16,
      "error": 2,
      "type": "[1,3] hydrogen shift"
    },
    {
      "product": "C#C.O=C=NC#CO",
      "barrier": 377,
      "reaction_energy": 309,
      "error": 2,
      "type": "loss of acetylene"
    },
    {
      "product": "C=C=C1NC(=O)C1=O",
      "barrier": 400,
      "reaction_energy": 80,
      "error": 3
    }
  ]
}
{
  "reactant": "N/C(O)=C/C1CCO1",
  "reactions_kj_mol": [
    {
      "product": "NC(=O)/C=C\\CCO",
      "barrier": 59,
      "reaction_energy": -122,
      "error": 2
    },
    {
      "product": "N.O=C=CC1CCO1",
      "barrier": 192,
      "reaction_energy": 82,
      "error": 2,
      "type": "loss of ammonia"
    },
    {
      "product": "CCO/C=C/C(N)=O",
      "barrier": 194,
      "reaction_energy": -107,
      "error": 2
    },
    {
      "product": "CCO/C=C\\C(N)=O",
      "barrier": 202,
      "reaction_energy": -101,
      "error": 2
    },
    {
      "product": "C=C/C=C(/N)O.C=O",
      "barrier": 234,
      "reaction_energy": 53,
      "error": 9,
      "type": "retro-[2+2] cycloaddition"
    }
  ]
}
{
  "reactant": "C[C@H]1C(Br)=C(S)[C@H]2C[C@@H]12",
  "reactions_kj_mol": [
    {
      "product": "C[C@@H]1[C@@H]2C[C@@H]2C(=S)[C@H]1Br",
      "barrier": 229,
      "reaction_energy": -7,
      "error": 3
    },
    {
      "product": "CC1=C(Br)C(S)=CCC1",
      "barrier": 243,
      "reaction_energy": -36,
      "error": 3
    },
    {
      "product": "C=C/C=C(S)\\C(Br)=C\\C",
      "barrier": 250,
      "reaction_energy": 42,
      "error": 9
    },
    {
      "product": "CC1=CCC=C(S)C1Br",
      "barrier": 260,
      "reaction_energy": -57,
      "error": 3
    },
    {
      "product": "C[C@@H]1C=CC=C(S)[C@H]1Br",
      "barrier": 281,
      "reaction_energy": -51,
      "error": 3
    }
  ]
}